Easiest reactions found, calculated (electronic energies, gas phase; reactants and products apart; closed-shell steps only; from a machine-learned potential)

CC(C(=O)C#N)N1CC1
* C/C=C(/O)C#N.C1=NC1, barrier 2.64 ± 0.03 eV, energy change 1.39 ± 0.03 eV
* CC/N=C(/C)C(=O)C#N, barrier 3.08 ± 0.09 eV, energy change -0.64 ± 0.03 eV
* C=CN1CC1.N=C=C=O, barrier 3.09 ± 0.03 eV, energy change 2.91 ± 0.03 eV
* C/C(=C(\O)C#N)N1CC1, barrier 3.14 ± 0.03 eV, energy change 0.10 ± 0.03 eV  ([1,3] hydrogen shift)

C[C@@H]1C=C=C[C@H](N)C1
* C#CCC(N)CC=C, barrier 2.12 ± 0.02 eV, energy change -0.24 ± 0.02 eV
* C#CCC(C)/C=C/N, barrier 2.41 ± 0.03 eV, energy change -0.43 ± 0.02 eV

C=N/C=C/BC.CC(=S)C1CN1
* CBC=C=NCS[C@@H](C)[C@H]1CN1, barrier 1.26 ± 0.04 eV, energy change -0.74 ± 0.04 eV  (addition)
* C=C(S)C1CN1.C=N/C=C/BC, barrier 2.15 ± 0.09 eV, energy change 0.26 ± 0.04 eV

C=NCC(=O)C(S)(CC)OC
* C=NCC(=O)C(=S)CC.CO, barrier 1.61 ± 0.03 eV, energy change 0.59 ± 0.03 eV  (loss of methanol)
* C=NC/C(O)=C(\S)CC.C=O, barrier 2.56 ± 0.03 eV, energy change 0.76 ± 0.03 eV  (loss of formaldehyde)
* C=C.C=NC/C(O)=C(/S)OC, barrier 2.74 ± 0.03 eV, energy change 1.45 ± 0.03 eV  (loss of ethylene)
* C=N/C=C(/O)C(S)(CC)OC, barrier 2.75 ± 0.03 eV, energy change 0.23 ± 0.03 eV  ([1,3] hydrogen shift)
* C=NCC=O.CCC(=S)OC, barrier 3.15 ± 0.03 eV, energy change 0.37 ± 0.03 eV
* C=NCC(=O)C(=S)OC.CC, barrier 3.21 ± 0.03 eV, energy change 0.41 ± 0.03 eV  (loss of ethane)
* C=NCC(=O)/C(S)=C\C.CO, barrier 3.25 ± 0.03 eV, energy change 0.68 ± 0.03 eV  (loss of methanol)

CNC(=C=C1CN1)CNO
* C/N=C(\C=C1/CN1)CNO, barrier 1.46 ± 0.03 eV, energy change -0.82 ± 0.03 eV
* C/N=C(/C=C1/CN1)CNO, barrier 2.07 ± 0.03 eV, energy change -0.78 ± 0.03 eV  ([1,3] hydrogen shift)
* CNC(=C=CC=N)CNO, barrier 2.08 ± 0.03 eV, energy change -1.11 ± 0.03 eV
* CNC(=C=C1CN1)C=N.O, barrier 2.53 ± 0.03 eV, energy change -1.30 ± 0.03 eV  (loss of water)
* CNC(C)=C=C1CN1.N=O, barrier 4.55 ± 0.03 eV, energy change 1.22 ± 0.03 eV

CCCC(O)(CC)O[SiH3]
* CCCC(=O)CC.O[SiH3], barrier 1.40 ± 0.03 eV, energy change 0.38 ± 0.03 eV
* C/C=C(\O)CCC.O[SiH3], barrier 2.46 ± 0.03 eV, energy change 0.85 ± 0.03 eV
* C/C=C(/O)CCC.O[SiH3], barrier 2.61 ± 0.03 eV, energy change 0.90 ± 0.03 eV
* CCC.CCC(=O)O[SiH3], barrier 3.47 ± 0.03 eV, energy change -0.03 ± 0.03 eV
* CC.CCCC(=O)O[SiH3], barrier 3.48 ± 0.03 eV, energy change -0.03 ± 0.03 eV  (loss of ethane)

CCCOC#CC(C)=O
* C=CC.CC(=O)C=C=O, barrier 1.29 ± 0.02 eV, energy change -0.81 ± 0.02 eV  (loss of propene)
* CCCC(=C=O)C(C)=O, barrier 2.38 ± 0.02 eV, energy change -1.93 ± 0.02 eV  ([1,3] shift of a group)
* C=CC.CC(=O)C#CO, barrier 2.58 ± 0.02 eV, energy change 0.77 ± 0.02 eV  (loss of propene)
* CC#CC(=O)OCCC, barrier 2.64 ± 0.02 eV, energy change -1.02 ± 0.02 eV  ([1,3] shift of a group)
* CCCOC(C)=C=C=O, barrier 2.68 ± 0.09 eV, energy change -0.74 ± 0.02 eV  ([1,5] shift of a group)
* C=C.CC(=O)C(C)=C=O, barrier 3.52 ± 0.02 eV, energy change -0.79 ± 0.02 eV  (loss of ethylene)

CC1OCS1.F/C(Br)=C\C=S
* F[C@@](Br)(/C=C\S)C[C@@H]1OCS1, barrier 2.17 ± 0.03 eV, energy change -0.97 ± 0.03 eV  (addition)

C#CCl.NOC(N)O
* C=C(Cl)OC(N)ON, barrier 2.15 ± 0.03 eV, energy change -1.57 ± 0.02 eV  (addition)

C=NCN(C)C.CC1=NCN=C1
* C=NCN(C)C.Cc1c[nH]cn1, barrier 0.72 ± 0.04 eV, energy change -0.62 ± 0.04 eV  ([1,5] hydrogen shift)
* CN(C)CNCC1(C)C=NC=N1, barrier 0.77 ± 0.04 eV, energy change -0.81 ± 0.04 eV  (addition)
* CC1=NCNC1C/N=C\N(C)C, barrier 1.47 ± 0.04 eV, energy change -0.85 ± 0.04 eV  (addition)
* C/N=C\N(C)C.Cc1c[nH]cn1, barrier 1.80 ± 0.04 eV, energy change -0.83 ± 0.04 eV

C=C=C(C)[C@@H](C)[C@H](C)O
* C=C/C(C)=C/C.CC=O, barrier 1.83 ± 0.02 eV, energy change 0.02 ± 0.02 eV  (loss of acetaldehyde)
* C=C[C@@]1(C)C[C@H](O)[C@@H]1C, barrier 2.41 ± 0.09 eV, energy change -0.22 ± 0.02 eV
* C=C1O[C@@H](C)[C@H](C)[C@H]1C, barrier 2.71 ± 0.02 eV, energy change -1.19 ± 0.02 eV
* C=C=C(C)/C(C)=C/C.O, barrier 3.18 ± 0.02 eV, energy change 0.43 ± 0.02 eV  (loss of water)
* C=C=C(C)CC.CC=O, barrier 3.86 ± 0.02 eV, energy change 0.64 ± 0.02 eV  (loss of acetaldehyde)
* CC1=CCO[C@@H](C)[C@@H]1C, barrier 4.53 ± 0.02 eV, energy change -1.01 ± 0.02 eV

C/N=C(/N)Cl.CC=S
* C=CSC(N)(Cl)NC, barrier 0.96 ± 0.02 eV, energy change -0.31 ± 0.02 eV  (addition)
* CCSN(C)C(=N)Cl, barrier 1.30 ± 0.03 eV, energy change -0.43 ± 0.02 eV  (addition)
* C=CSN(C)C(N)Cl, barrier 2.04 ± 0.02 eV, energy change 0.02 ± 0.02 eV  (addition)